Isomers, calculated energies in kcal/mol (electronic energies, gas phase; best shapes found; ±0.6 kcal/mol)

O=C=NCCC(F)=C=O  0.0
N#COC(=O)C1(F)CC1  5.2
N#COC1=C(F)CCO1  21.4
C=C/C(F)=C(\O)OC#N  21.6
N#COCCC(F)=C=O  25.2
N#CO[C@]1(O)[C@H]2C[C@]21F  49.1

O=CC1CC(S)=NNS1  0.0
S[C@]12C[C@H](CO1)SN=N2  3.0
OCC1CC(=S)N=NS1  9.7
[S-][C@]12C[C@H](CO1)SN=[NH+]2  22.4